[4+2] cycloaddition: 10 computed examples (gas phase, electronic energies; relative to separate molecules; ±0.8 kcal/mol)

barrier in kcal/mol
- ClC1CC12C=C2.N=C1C=C1Cl → ClC1=C2N[C@H]3[C@@H]([C@@H]12)[C@@]31C[C@@H]1Cl: 13.8
- C=CC(N)(Cl)Cl.CC(C)=NC=O → CC1(C)N=COCC1C(N)(Cl)Cl: 31.8
- C=C(S)/C=C/C.C=NC1=CCN1 → C/C=C/[C@]1(S)CN=C2NC[C@@H]2C1: 21.1
- C=C(S)/C=C/C.CC1(C)C=CS1 → C[C@H]1C=C(S)C[C@@H]2SC(C)(C)[C@H]12: 21.8
- C=C(S)/C=C/C.C=NC1=CCN1 → C=C(S)[C@H]1CN=C2NC[C@@H]2[C@@H]1C: 15.4
- C=CC(C)BC.N#CC=O → CB[C@H](C)[C@@H]1COC=C=N1: 52.9
- C=C(S)/C=C/C.C=NC1=CCN1 → C=N[C@]12CC(S)=C[C@H](C)[C@H]1CN2: 22.2
- C=C(S)/C=C/C.C=NC1=CCN1 → C/C=C/[C@]1(S)CCN=C2NC[C@H]21: 13.3
- ClC1CC12C=C2.N=C1C=C1Cl → ClC1=C2N[C@H]3[C@@H]([C@@H]12)[C@]31C[C@H]1Cl: 13.2
- C=NC(C)=C=S.O=C1NC1(F)Cl → CC1=NCO[C@]2(N[C@]2(F)Cl)C1=S: 21.7